Computed reactions and barriers (gas phase, electronic energies; products apart; machine-learned potential, ±0.6 kcal/mol)

C/[CH:2]=C(\Br)C(OCF)=[CH2:1]>>C[CH:2]1C(Br)=C(OCF)[CH2:1]1
formed C1–C2
activation energy 39.7 kcal/mol; ΔE = +5.0 kcal/mol

C=[C:1](/C(Br)=[CH:4]/C)[O:2][CH2:3]F>>C=[C:1]=C(Br)[CH2:4]C.F[CH:3]=[O:2]
broken C1–O2, C3–H5; formed C4–H5
activation energy 56.5 kcal/mol; ΔE = +11.4 kcal/mol

FCOC(/C(Br)=C/[CH3:2])=[CH2:1]>>FCO/C(=C(\Br)C=[CH2:2])[CH3:1]
broken C2–H3; formed C1–H3
activation energy 73.7 kcal/mol; ΔE = +0.6 kcal/mol

C/C=C(\Br)[C:2](=[CH2:1])[O:3]CF>>C/C=C(\Br)[C:2]#[CH:1].FC[OH:3]
broken C1–H4, C2–O3; formed O3–H4
activation energy 82.8 kcal/mol; ΔE = +33.0 kcal/mol